Lowest calculated barriers found (electronic energies, gas phase; products apart; machine-learned potential)

Start: CC(=O)OC(O)/C=C/C(=O)B(O)O
* CC(=O)O.O=C/C=C/C(=O)B(O)O, barrier 21.9 ± 0.9 kcal/mol; energy change 12.6 ± 0.9 kcal/mol
* CC(=O)O.O=C(C=C=CO)B(O)O, barrier 58.9 ± 0.9 kcal/mol; energy change 36.1 ± 0.9 kcal/mol
* CC(=O)OC(/C=C/O)C(=O)B(O)O, barrier 63.8 ± 0.9 kcal/mol; energy change 8.0 ± 0.9 kcal/mol
* CC=O.O=C(O)/C=C/C(=O)B(O)O, barrier 76.5 ± 0.9 kcal/mol; energy change 13.8 ± 0.9 kcal/mol
* CC(=O)O[C@H](O)C[C@H]1OB(O)C1=O, barrier 83.1 ± 0.9 kcal/mol; energy change 16.9 ± 0.9 kcal/mol

---

Start: CC(O)/C=C/C(=O)C(=O)O
* C[C@H](O)/C=C/[C@]1(O)OC1=O, barrier 33.7 ± 0.4 kcal/mol; energy change 29.7 ± 0.4 kcal/mol
* CC=C=CC(=O)C(=O)O.O, barrier 76.9 ± 0.4 kcal/mol; energy change 25.7 ± 0.4 kcal/mol

---

Start: C=C(C)C(O)/C=C\C(=O)Oc1ccccc1
* C=C(C)[C@H](O)[C@H](C=C=O)[C@@H]1C=CC=CC1=O, barrier 54.6 ± 0.6 kcal/mol; energy change 26.2 ± 0.6 kcal/mol